Calculated reactions, lowest barriers found (electronic energies, gas phase; products apart; closed-shell steps only; ±3 kJ/mol)

Start: CN(CCl)OC(C)(C)CN

| product | barrier (kJ/mol) | reaction energy (kJ/mol) | kind |
|---|---|---|---|
| C/N=C/Cl.CC(C)(O)CN | 256 | -80 |  |
| CC(C)=CN.CN(O)CCl | 263 | 66 |  |
| C=N.CC(C)ON(C)CCl | 463 | 103 |  |